[1,3] hydrogen shift, calculated (gas phase, no zero-point energy; closed-shell steps only; machine-learned potential, ±3 kJ/mol)

(barrier, reaction energy; kJ/mol)
C=C(C#N)C(N)(S)COC>>C=C(C#N)C([NH3+])([S-])COC  145  65
O=C1CONPN1>>OC1=NPNOC1  183  35
O=P(O)(O)OCC(O)Cl>>O=P([O-])(O)[OH+]CC(O)Cl  199  141
C[C@H]1CCC(=O)[C@H]1N=O>>CC1CCC(=O)/C1=N\O  220  -75
C=C(NP)P([SiH3])CCC>>CCCP([SiH3])/C(C)=N\P  258  -2
[BH3-][S+](C)/C=C/C(C)=O>>[BH3-][S+](C)C=C=C(C)O  288  103